Loss of methanol: 6 computed examples (electronic energies, gas phase; products apart; closed-shell steps only; from a machine-learned potential, ±0.6 kcal/mol)

(barrier, reaction energy; kcal/mol)
CONC(C#CS)OC → CO.COC(=N)C#CS: 65, -34
COC(=O)[C@H]1C=C[C@H](CCO)C=C1 → CO.O=C=C1C=CC(CCO)C=C1: 74, +35
C=CNC(C)(C)OC → C=CNC(=C)C.CO: 58, +18
CON1CCCC1SN → CO.NSC1=NCCC1: 61, -27
CCC(F)(CC)OC → C/C=C(\F)CC.CO: 77, +24
CON1[C@H](F)O[C@H](SC)[C@@H]1S → CO.CS[C@H]1O[C@@H](F)N=C1S: 57, -27